Isomers by computed energy, kJ/mol (gas phase, electronic energies; best shapes found; from a machine-learned potential, ±3 kJ/mol)

CC(=N)C(=O)C(N)CBr < C=C(N)C(=O)C(N)CBr < C[C@]1(N)N[C@@H](CBr)C1=O < C=C(N)[C@]1(O)N[C@H]1CBr < C=C1N[C@]1(O)[C@H](N)CBr < N=C1C[C@]1(O)[C@@H](N)CBr
0, 1, 39, 89, 149, 153